Computed reactant, transition state and product (gas phase, electronic energies; machine-learned potential, ±1.5 kJ/mol)

CC#CBCOc1ccccc1 → CC#CB1COC2=CC=CCC12

Reactant (Å):
B -0.89 -1.30 -0.49
C -0.30 -0.42 -1.65
C -0.28 -2.65 -0.20
C 0.23 -3.73 0.04
C 0.82 -5.02 0.35
O -0.74 0.93 -1.67
C -0.38 1.69 -0.61
C 0.44 1.26 0.43
C 0.73 2.13 1.48
C 0.23 3.42 1.50
C -0.58 3.85 0.45
C -0.89 3.00 -0.60
H -1.85 -0.93 0.10
H -0.66 -0.86 -2.59
H 0.80 -0.46 -1.71
H 1.77 -5.15 -0.18
H 1.01 -5.10 1.42
H 0.15 -5.82 0.06
H 0.87 0.27 0.43
H 1.37 1.78 2.29
H 0.46 4.08 2.32
H -0.98 4.85 0.45
H -1.52 3.31 -1.41

Transition state (Å), 210 kJ/mol above it:
B -0.18 -0.47 -0.32
C -0.67 -0.44 -1.88
C 0.42 -1.74 0.32
C 0.89 -2.75 0.80
C 1.44 -3.97 1.36
O -0.13 0.80 -2.47
C -0.01 1.59 -1.37
C 0.72 0.91 -0.29
C 0.02 1.03 0.97
C -0.77 2.23 1.23
C -1.05 3.07 0.21
C -0.79 2.68 -1.15
H -1.07 -0.02 0.57
H -1.75 -0.43 -2.06
H -0.23 -1.28 -2.42
H 2.42 -4.19 0.94
H 1.55 -3.89 2.44
H 0.79 -4.82 1.16
H 1.79 0.77 -0.34
H 0.43 0.51 1.82
H -1.08 2.44 2.24
H -1.60 3.98 0.40
H -1.37 3.10 -1.96

Product (Å), at 23 kJ/mol:
B 0.17 -0.75 -0.68
C -0.30 -0.63 -2.18
C 0.54 -2.02 0.04
C 0.85 -3.04 0.62
C 1.24 -4.26 1.32
O -0.57 0.77 -2.41
C -0.51 1.46 -1.24
C 0.19 0.71 -0.14
C -0.35 1.10 1.23
C -0.48 2.60 1.33
C -0.78 3.33 0.24
C -0.97 2.71 -1.07
H -1.34 0.65 1.38
H -1.21 -1.20 -2.37
H 0.45 -0.97 -2.90
H 2.22 -4.59 0.97
H 1.28 -4.11 2.39
H 0.53 -5.06 1.10
H 1.26 1.00 -0.19
H 0.30 0.71 2.02
H -0.38 3.08 2.29
H -0.92 4.40 0.33
H -1.44 3.25 -1.88

Changing bonds at start, saddle and product (Å; atoms numbered as listed): B1–H13 1.19, 1.34, 2.91; B1–C8 3.03, 1.64, 1.56; C9–H13 4.23, 1.56, 1.10


C=CCC(CO)C(C)C → CC(C)[C@H]1CO[C@H](C)C1

Reactant (Å):
C -0.38 -3.37 1.05
C -0.82 -2.40 0.24
C 0.07 -1.35 -0.35
C -0.17 0.07 0.19
C -1.43 0.70 -0.40
O -2.63 0.03 -0.02
C 1.06 0.96 -0.03
C 1.31 1.29 -1.51
C 1.02 2.24 0.79
H 0.67 -3.45 1.31
H -1.05 -4.11 1.46
H -1.87 -2.34 0.00
H 1.11 -1.62 -0.14
H -0.05 -1.34 -1.43
H -0.32 -0.00 1.27
H -1.50 1.76 -0.13
H -1.41 0.64 -1.49
H -2.67 0.03 0.94
H 1.92 0.38 0.32
H 0.53 1.94 -1.90
H 2.26 1.80 -1.62
H 1.34 0.39 -2.12
H 0.22 2.91 0.46
H 1.96 2.79 0.70
H 0.86 2.03 1.85

Transition state (Å), 217 kJ/mol above it:
C -1.37 -2.39 1.42
C -1.18 -2.07 0.06
C 0.06 -1.38 -0.44
C 0.13 0.00 0.23
C -1.28 0.59 0.03
O -2.21 -0.46 0.19
C 1.29 0.89 -0.23
C 1.33 1.12 -1.74
C 1.27 2.22 0.51
H -0.53 -2.26 2.09
H -2.05 -3.19 1.67
H -1.81 -2.55 -0.68
H 0.94 -1.97 -0.19
H 0.01 -1.26 -1.52
H 0.26 -0.16 1.31
H -1.49 1.38 0.74
H -1.38 1.00 -0.98
H -2.02 -1.17 1.23
H 2.21 0.36 0.04
H 0.43 1.63 -2.09
H 2.18 1.76 -1.99
H 1.44 0.19 -2.30
H 0.41 2.82 0.21
H 2.17 2.80 0.28
H 1.23 2.07 1.59

Product (Å), at -61 kJ/mol:
C -1.58 -2.39 1.48
C -1.49 -1.61 0.19
C -0.05 -1.31 -0.25
C 0.18 0.11 0.27
C -1.21 0.71 0.04
O -2.12 -0.33 0.39
C 1.36 0.88 -0.33
C 1.35 0.99 -1.85
C 1.45 2.27 0.29
H -0.97 -1.93 2.25
H -1.23 -3.42 1.32
H -2.04 -2.13 -0.60
H 0.66 -2.03 0.16
H 0.02 -1.33 -1.34
H 0.32 0.07 1.35
H -1.43 1.57 0.67
H -1.34 1.00 -1.01
H -2.61 -2.43 1.83
H 2.26 0.32 -0.04
H 0.48 1.54 -2.20
H 2.24 1.52 -2.19
H 1.35 0.01 -2.33
H 0.60 2.88 -0.01
H 2.35 2.79 -0.03
H 1.46 2.22 1.38

Changing bonds at start, saddle and product (Å; atoms numbered as listed): O6–H18 0.96, 1.27, 2.59; C1–H18 4.10, 1.40, 1.09; C2–O6 3.05, 1.92, 1.44


CC(C)O[C@@H]1[C@H]2C[C@H]21 → CC(C)OC1=CCC1

Reactant (Å):
C -0.89 -1.69 1.37
C 0.20 -0.67 1.14
C 0.78 -0.16 2.45
O -0.31 0.48 0.45
C -0.39 0.29 -0.92
C 0.77 0.74 -1.75
C 0.03 1.02 -3.01
C -0.51 1.53 -1.72
H -1.33 -2.03 0.43
H -0.50 -2.56 1.89
H -1.68 -1.25 1.98
H 1.00 -1.10 0.53
H 1.18 -0.99 3.03
H 1.57 0.56 2.26
H -0.00 0.33 3.03
H -0.95 -0.60 -1.23
H 1.75 1.05 -1.42
H 0.47 1.75 -3.67
H -0.48 0.20 -3.51
H -0.67 2.54 -1.38

Transition state (Å), 254 kJ/mol above it:
C -0.61 -1.64 1.40
C 0.41 -0.56 1.11
C 1.13 -0.09 2.36
O -0.24 0.60 0.56
C -0.37 0.59 -0.79
C 0.42 0.01 -1.84
C -0.18 1.04 -2.80
C -0.98 1.66 -1.67
H -1.13 -1.93 0.49
H -0.11 -2.53 1.80
H -1.33 -1.29 2.13
H 1.14 -0.92 0.38
H 1.66 -0.91 2.82
H 1.84 0.70 2.11
H 0.41 0.31 3.07
H -1.39 0.16 -1.18
H 1.46 -0.28 -1.80
H 0.65 1.73 -3.01
H -0.67 0.75 -3.72
H -2.02 1.96 -1.68

Product (Å), at -101 kJ/mol:
C -0.04 -1.77 1.18
C 0.58 -0.39 1.19
C 0.86 0.11 2.58
O -0.31 0.56 0.58
C -0.32 0.55 -0.75
C 0.28 -0.12 -1.75
C -0.44 0.68 -2.81
C -1.14 1.45 -1.64
H -0.31 -2.08 0.17
H 0.65 -2.50 1.60
H -0.95 -1.77 1.79
H 1.51 -0.39 0.60
H 1.55 -0.55 3.10
H 1.28 1.11 2.56
H -0.07 0.15 3.15
H -2.21 1.31 -1.58
H 1.00 -0.93 -1.80
H 0.19 1.31 -3.44
H -1.13 0.12 -3.45
H -0.90 2.51 -1.58

Changing bonds at start, saddle and product (Å; atoms numbered as listed): C5–H16 1.09, 1.17, 2.20; C6–C8 1.50, 2.16, 2.12; C8–H16 2.23, 1.63, 1.09